Calculated reaction energies (gas phase, electronic energies; relative to separate molecules; closed-shell steps only; ±3 kJ/mol)

reactant: N[C@@H]1[C@@H]2[C@H]1[PH:1]2.S=C(Cl)O[CH:3]=[CH2:2]
product: N[C@@H]1[C@@H]2[C@H]1[P:1]2[C@@H:3](OC(=S)Cl)[CH3:2]
bonds: broken P1-H4; formed P1-C3, H4-C2
reaction energy: -105 kJ/mol

reactant: N[C@@H]1[C@@H]2[C@H]1[PH:1]2.S=C(Cl)O[CH:3]=[CH2:2]
product: N[C@@H]1[C@@H]2[C@H]1[P:1]2[CH2:2][CH2:3]OC(=S)Cl
bonds: broken P1-H4; formed P1-C2, H4-C3
reaction energy: -119 kJ/mol

reactant: P1[C@@H]2[C@H]1[C@H]2[NH2:1].S=C(Cl)O[CH:3]=[CH2:2]
product: S=C(Cl)O[CH2:3][CH2:2][NH:1][C@H]1[C@@H]2P[C@@H]21
bonds: broken N1-H4; formed N1-C2, H4-C3
reaction energy: -69 kJ/mol

* * *

reactant: CC1=C=C(F)N[NH:1][CH2:2][O:3]1
product: CC(=C=C(F)N[N:1]=[CH2:2])[OH:3]
bonds: broken N1-H4, C2-O3; formed O3-H4
reaction energy: -14 kJ/mol

reactant: CC1=[C:1]=C(F)NN[CH2:2][O:3]1
product: CC([C:1]1=C(F)NN[CH2:2]1)=[O:3]
bonds: broken C2-O3; formed C1-C2
reaction energy: -168 kJ/mol

reactant: CC1=[C:1]=C(F)N[NH:2][CH2:3][O:4]1
product: CC(/[CH:1]=C(\F)N[N:2]=[CH2:3])=[O:4]
bonds: broken N2-H5, C3-O4; formed C1-H5
reaction energy: -136 kJ/mol

reactant: CC1=[C:1]=C(F)[NH:2][NH:3]CO1
product: CC1=[C:1](C(F)=[NH:2])[NH:3]CO1
bonds: broken N2-N3; formed C1-N3
reaction energy: -239 kJ/mol

* * *

reactant: C1=NO[CH2:2]N=[CH:1]1.F[C:4](N1CS1)=[O:3]
product: F[C@@H:4](N1CS1)[O:3][C@@H:1]1C=NO[CH:2]=N1
bonds: broken C2-H5; formed C1-O3, H5-C4
reaction energy: -22 kJ/mol

reactant: C1=NO[CH2:2]N=[CH:1]1.F[C:4](N1CS1)=[O:3]
product: F[C@@:4](N1CS1)([C@@H:1]1C=NO[CH:2]=N1)[OH:3]
bonds: broken C2-H5; formed C1-C4, H5-O3
reaction energy: -68 kJ/mol